Computed reactions, easiest found (electronic energies, gas phase; products apart; closed-shell steps only; from a machine-learned potential)

reactant: C/N=C\C1(C)CCCC(F)=N1
product: C=N/C=C(\C)CCCC(=N)F
barrier: 2.72 ± 0.03 eV
reaction energy: 0.37 ± 0.03 eV

reactant: C/N=C\C1(C)CCCC(F)=N1
product: C=CC/C(F)=N\C(C)=C/NC
barrier: 2.94 ± 0.03 eV
reaction energy: 0.82 ± 0.03 eV

reactant: C/N=C\C1(C)CCCC(F)=N1
product: C=C.C=C(F)/N=C(C)\C=N/C
barrier: 3.09 ± 0.04 eV
reaction energy: 2.21 ± 0.03 eV

reactant: C/N=C\C1(C)CCCC(F)=N1
product: C=C.C=C(F)/N=C(C)/C=N\C
barrier: 3.18 ± 0.03 eV
reaction energy: 2.23 ± 0.03 eV

reactant: C/N=C\C1(C)CCCC(F)=N1
product: CN[C]C1(C)CCCC(F)=N1
barrier: 3.41 ± 0.03 eV
reaction energy: 1.01 ± 0.03 eV

reactant: C/N=C\C1(C)CCCC(F)=N1
product: C.C=N/C=C1\CCCC(F)=N1
barrier: 3.42 ± 0.03 eV
reaction energy: 0.46 ± 0.03 eV

reactant: C/N=C\C1(C)CCCC(F)=N1
product: C=N/C=C(C)\N=C(\F)CCC
barrier: 3.48 ± 0.09 eV
reaction energy: 0.52 ± 0.03 eV

reactant: C/N=C\C1(C)CCCC(F)=N1
product: C/N=C\C1(C)CCC=C=N1.F
barrier: 3.69 ± 0.03 eV
reaction energy: 2.52 ± 0.03 eV

reactant: C/N=C\C1(C)CCCC(F)=N1
product: CC\C=C(F)/N=C(C)/C=N\C
barrier: 4.79 ± 0.03 eV
reaction energy: 1.02 ± 0.03 eV

* * *

reactant: COC1(F)CC1=C=O
product: CO/C(F)=C1/CC1=O
barrier: 1.93 ± 0.03 eV
reaction energy: 0.19 ± 0.02 eV

reactant: COC1(F)CC1=C=O
product: COC1=C(C(=O)F)C1
barrier: 2.10 ± 0.02 eV
reaction energy: -0.14 ± 0.02 eV

reactant: COC1(F)CC1=C=O
product: CO/C(F)=C/C=C=O
barrier: 2.40 ± 0.02 eV
reaction energy: -0.81 ± 0.02 eV

reactant: COC1(F)CC1=C=O
product: COC(=C=C=O)CF
barrier: 2.86 ± 0.09 eV
reaction energy: -0.39 ± 0.02 eV

reactant: COC1(F)CC1=C=O
product: CF.O=C=C1CC1=O
barrier: 3.55 ± 0.02 eV
reaction energy: 0.62 ± 0.02 eV

reactant: COC1(F)CC1=C=O
product: O=C1CO[C@]2(F)C[C@H]12
barrier: 3.89 ± 0.02 eV
reaction energy: -1.18 ± 0.02 eV

* * *

reactant: CCOC(=O)CCl
product: C=C.O=C(O)CCl
barrier: 2.28 ± 0.02 eV
reaction energy: 0.81 ± 0.02 eV

reactant: CCOC(=O)CCl
product: CCO/C(O)=C\Cl
barrier: 3.04 ± 0.02 eV
reaction energy: 1.19 ± 0.02 eV

reactant: CCOC(=O)CCl
product: CCO.O=C=CCl
barrier: 3.51 ± 0.02 eV
reaction energy: 2.00 ± 0.02 eV

reactant: CCOC(=O)CCl
product: C=O.CC(=O)CCl
barrier: 4.17 ± 0.02 eV
reaction energy: 1.28 ± 0.02 eV

reactant: CCOC(=O)CCl
product: CC=O.O[C]CCl
barrier: 4.47 ± 0.02 eV
reaction energy: 3.23 ± 0.02 eV